Computed reactions, easiest found (electronic energies, gas phase; ±0.02 eV)

reaction, barrier, reaction energy (eV)
CN(C)/C(S)=N\C=S>>CN(C)C(=S)NC=S,0.85,-0.89
CN(C)/C(S)=N\C=S>>CN1CC(S)N=C1S,2.73,-0.67